Loss of hydrogen chloride: 14 computed examples (gas phase, no zero-point energy; products apart; closed-shell steps only; machine-learned potential, ±3 kJ/mol)

barrier, reaction energy in kJ/mol
CC(C)C(=N)CCCl | C=CC(=N)C(C)C.Cl | 266 | +74
CC(C)C(=N)CCCl | CC1CCCC1=N.Cl | 328 | +7
FC1=CNC(F)(Cl)N1 | Cl.Fc1c[nH]c(F)n1 | 61 | -27
N#CP(Cl)C1(Cl)NN1 | Cl.N#CP(Cl)C1=NN1 | 211 | +127
CCC(Cl)CC#CSS | CC/C=C/C#CSS.Cl | 240 | +73
O[C@H](Cl)[C@H](O)CF | Cl.O=CC(O)CF | 163 | +47
N/C=C1\CO[C@]1(ON)[C@H](S)Cl | Cl.N/C=C1\COC1(C=S)ON | 178 | +77
N[C@H](F)[C@]12CC[C@@H](Cl)C1=NO2 | Cl.N[C@H](F)[C@]12CC=CC1=NO2 | 278 | +80
CNCC(Cl)(Br)C#COCN | CN/C=C(/Br)C#COCN.Cl | 200 | +27
CC1(Cl)COCCCP1 | CC1=COCCCP1.Cl | 173 | +64
CC1(Cl)COCCCP1 | CC1=PCCCOC1.Cl | 216 | +73
O[C@H](Cl)[C@H](O)CF | Cl.O=C(CO)CF | 235 | +38
C[C@H](Cl)[C@](C)(CF)CCN | C=CC(C)(CF)CCN.Cl | 230 | +87
CC[C@H]1[C@H](F)ON1[C@@H](N)Cl | CC[C@H]1[C@H](F)ON1C=N.Cl | 82 | +51